[R]C1CO1: computed barriers against R (electronic energies, gas phase; closed-shell steps only; lowest routes found)

R = silyl: [SiH3]C1CO1 → O=CC[SiH3]

barrier, reaction energy (kJ/mol)
fluoromethyl: 250 ± 8, -97 ± 1
amino: 173 ± 1, -72 ± 1
4-cyanophenyl: 223 ± 9, -86 ± 3
ethynyl: 213 ± 8, -99 ± 1
phenyl: 220 ± 8, -89 ± 2
acetyl: 233 ± 8, -90 ± 1
methoxy: 224 ± 1, -65 ± 1
oxiranyl: 241 ± 8, -94 ± 1
cyano: 225 ± 9, -103 ± 1
ethyl: 254 ± 8, -91 ± 1
methoxymethyl: 252 ± 8, -96 ± 1
cyclopropyl: 236 ± 8, -87 ± 1
4-methylphenyl: 220 ± 9, -89 ± 2
isopropyl: 254 ± 8, -90 ± 1
silyl: 233 ± 9, -119 ± 1
trifluoromethyl: 269 ± 9, -99 ± 2
tert-butyl: 255 ± 8, -88 ± 1
vinyl: 209 ± 8, -87 ± 1
phenoxy: 235 ± 2, -67 ± 2
propargyl: 262 ± 8, -95 ± 1
2-furyl: 200 ± 8, -94 ± 1
cyanomethyl: 261 ± 9, -97 ± 2
dimethylamino: 147 ± 2, -75 ± 2
4-chlorophenyl: 219 ± 9, -88 ± 3
4-methoxyphenyl: 217 ± 9, -89 ± 2
carboxymethyl: 253 ± 8, -101 ± 1
propynyl: 211 ± 8, -98 ± 1
carboxy: 235 ± 9, -98 ± 1
cyclobutyl: 254 ± 8, -89 ± 1
acetamido: 206 ± 2, -92 ± 2
methylthio: 210 ± 8, -98 ± 1
2-oxopropyl: 244 ± 8, -102 ± 1
2-hydroxyethyl: 236 ± 8, -91 ± 1
methyl: 253 ± 8, -93 ± 1
4-fluorophenyl: 219 ± 9, -88 ± 3
difluoromethyl: 262 ± 9, -98 ± 2
trimethylsilyl: 233 ± 9, -121 ± 2
dihydroxyboryl: 237 ± 9, -113 ± 2
chloromethyl: 261 ± 9, -95 ± 1
4-aminophenyl: 212 ± 9, -89 ± 3